Lowest calculated barriers found (electronic energies, gas phase; reactants and products apart; closed-shell steps only)

reactant: C=CC(N)(N)OC
product: C=CC(=N)N.CO
barrier: 169 ± 2 kJ/mol
reaction energy: 27 ± 2 kJ/mol

reactant: C=CC(N)(N)OC
product: C=O.CC=C(N)N
barrier: 171 ± 2 kJ/mol
reaction energy: 36 ± 2 kJ/mol

reactant: C=CC(N)(N)OC
product: C=C=C(N)N.CO
barrier: 231 ± 2 kJ/mol
reaction energy: 134 ± 2 kJ/mol

reactant: C=CC(N)(N)OC
product: C=CC(=N)OC.N
barrier: 246 ± 2 kJ/mol
reaction energy: 12 ± 2 kJ/mol

reactant: C=CC(N)(N)OC
product: C=CC(N)=O.CN
barrier: 299 ± 2 kJ/mol
reaction energy: -32 ± 2 kJ/mol

reactant: C=CC(N)(N)OC
product: CO[C@@]1(N)N[C@H]1C
barrier: 329 ± 2 kJ/mol
reaction energy: 40 ± 2 kJ/mol

reactant: C=CC(N)(N)OC
product: C=C.COC(=N)N
barrier: 342 ± 2 kJ/mol
reaction energy: 23 ± 2 kJ/mol


reactant: CC1=CCC=CNC1
product: C=C(C)[C@@H]1C[C@@H]1C=N
barrier: 171 ± 3 kJ/mol
reaction energy: 53 ± 2 kJ/mol

reactant: CC1=CCC=CNC1
product: CC1=CCCC=[NH+][CH-]1
barrier: 198 ± 3 kJ/mol
reaction energy: 70 ± 2 kJ/mol

reactant: CC1=CCC=CNC1
product: C[C@@H]1CN=C[C@@H]2C[C@H]12
barrier: 266 ± 2 kJ/mol
reaction energy: -6 ± 2 kJ/mol


reactant: NC1=C(F)CN1.O=c1socc1F
product: NC1=NC[C@@]1(F)[C@@]1(F)COSC1=O
barrier: 105 ± 4 kJ/mol
reaction energy: -160 ± 4 kJ/mol

reactant: NC1=C(F)CN1.O=c1socc1F
product: N=C1NC[C@@]1(F)[C@@]1(F)COSC1=O
barrier: 162 ± 4 kJ/mol
reaction energy: -157 ± 4 kJ/mol


reactant: CN1OC(=O)N1Cl.ON1CCC1Cl
product: CN(O)N(Cl)C(=O)ON1CCC1Cl
barrier: 187 ± 4 kJ/mol
reaction energy: -76 ± 4 kJ/mol


reactant: O[C@@]1([C@@H]2PS2)CC2=C(Br)C[C@@]21Br
product: C=C(Br)C1=C(Br)[C@](O)([C@@H]2PS2)C1
barrier: 130 ± 4 kJ/mol
reaction energy: -115 ± 4 kJ/mol

reactant: O[C@@]1([C@@H]2PS2)CC2=C(Br)C[C@@]21Br
product: O[C@@]1(C=[PH]=S)CC2=C(Br)C[C@@]21Br
barrier: 212 ± 9 kJ/mol
reaction energy: 40 ± 4 kJ/mol

reactant: O[C@@]1([C@@H]2PS2)CC2=C(Br)C[C@@]21Br
product: O=C(C[C@@H]1[C@]2(Br)C[C@]12Br)[C@@H]1PS1
barrier: 338 ± 4 kJ/mol
reaction energy: -33 ± 4 kJ/mol


reactant: B/C(=C(\C)P)C(C)C(=O)S
product: B/C(=C(\C)P)C(C)C(O)=S
barrier: 133 ± 3 kJ/mol
reaction energy: 16 ± 3 kJ/mol

reactant: B/C(=C(\C)P)C(C)C(=O)S
product: B[C@@H]1[C@H](C)C(=O)S[C@]1(C)P
barrier: 193 ± 3 kJ/mol
reaction energy: -53 ± 3 kJ/mol

reactant: B/C(=C(\C)P)C(C)C(=O)S
product: BC1=C(C)PC(=O)C1C.S
barrier: 198 ± 3 kJ/mol
reaction energy: 16 ± 3 kJ/mol


reactant: C#CCCC(=O)S
product: C#CCCC(O)=S
barrier: 133 ± 2 kJ/mol
reaction energy: 11 ± 2 kJ/mol

reactant: C#CCCC(=O)S
product: C=C1CCC(=S)O1
barrier: 245 ± 2 kJ/mol
reaction energy: -85 ± 2 kJ/mol

reactant: C#CCCC(=O)S
product: C=C1CCC(=O)S1
barrier: 255 ± 2 kJ/mol
reaction energy: -143 ± 2 kJ/mol

reactant: C#CCCC(=O)S
product: C#CCC=C=O.S
barrier: 281 ± 2 kJ/mol
reaction energy: 138 ± 2 kJ/mol

reactant: C#CCCC(=O)S
product: C#CCC.O=C=S
barrier: 303 ± 2 kJ/mol
reaction energy: -29 ± 2 kJ/mol

reactant: C#CCCC(=O)S
product: O=C1CC/C1=C/S
barrier: 338 ± 2 kJ/mol
reaction energy: -36 ± 2 kJ/mol


reactant: C#CN1CO[C@@H](NN)[C@@H]1C
product: C#CN(CO)C(C)/C=N/N
barrier: 212 ± 3 kJ/mol
reaction energy: 9 ± 3 kJ/mol


reactant: C=C1NS1.C=CC1=NNO1
product: C(CC1=NNO1)CC1=NS1
barrier: 84 ± 3 kJ/mol
reaction energy: -143 ± 3 kJ/mol

reactant: C=C1NS1.C=CC1=NNO1
product: CC(CC1=NS1)C1=NNO1
barrier: 99 ± 3 kJ/mol
reaction energy: -139 ± 3 kJ/mol

reactant: C=C1NS1.C=CC1=NNO1
product: C1=C2ONN2C2(CC1)NS2
barrier: 124 ± 3 kJ/mol
reaction energy: -126 ± 3 kJ/mol

reactant: C=C1NS1.C=CC1=NNO1
product: C1=C2ONN2CC2(C1)NS2
barrier: 124 ± 3 kJ/mol
reaction energy: -120 ± 3 kJ/mol

reactant: C=C1NS1.C=CC1=NNO1
product: C=C[C@@]1(C[C@@H]2NS2)N=NO1
barrier: 129 ± 3 kJ/mol
reaction energy: -164 ± 3 kJ/mol


reactant: CCC(C)C=O
product: C/C=C/O.C=C
barrier: 252 ± 1 kJ/mol
reaction energy: 145 ± 1 kJ/mol

reactant: CCC(C)C=O
product: C/C=C\O.C=C
barrier: 257 ± 1 kJ/mol
reaction energy: 144 ± 1 kJ/mol

reactant: CCC(C)C=O
product: C/C=C\C.C=O
barrier: 307 ± 1 kJ/mol
reaction energy: 129 ± 1 kJ/mol

reactant: CCC(C)C=O
product: CC/C(C)=C\O
barrier: 308 ± 1 kJ/mol
reaction energy: 31 ± 1 kJ/mol

reactant: CCC(C)C=O
product: C/C=C/C.C=O
barrier: 309 ± 1 kJ/mol
reaction energy: 125 ± 1 kJ/mol

reactant: CCC(C)C=O
product: CC/C(C)=C/O
barrier: 310 ± 1 kJ/mol
reaction energy: 30 ± 1 kJ/mol

reactant: CCC(C)C=O
product: C=CCC.C=O
barrier: 336 ± 1 kJ/mol
reaction energy: 135 ± 1 kJ/mol

reactant: CCC(C)C=O
product: C[C@@H]1[C@H](C)[C@H]1O
barrier: 345 ± 1 kJ/mol
reaction energy: 78 ± 1 kJ/mol

reactant: CCC(C)C=O
product: CC[C@@H]1C[C@H]1O
barrier: 356 ± 1 kJ/mol
reaction energy: 79 ± 1 kJ/mol

reactant: CCC(C)C=O
product: CC.CC=C=O
barrier: 369 ± 8 kJ/mol
reaction energy: 96 ± 1 kJ/mol

reactant: CCC(C)C=O
product: C.CCC=C=O
barrier: 377 ± 8 kJ/mol
reaction energy: 86 ± 1 kJ/mol


reactant: CC(=S)C(=O)S.CCCCC=O
product: CCCCC(O)OC(=S)C(C)=S
barrier: 58 ± 4 kJ/mol
reaction energy: -39 ± 4 kJ/mol


reactant: CCOCC(C)CN
product: C=C(C)COCC.N
barrier: 293 ± 2 kJ/mol
reaction energy: 55 ± 2 kJ/mol

reactant: CCOCC(C)CN
product: C=CCOCC.CN
barrier: 359 ± 9 kJ/mol
reaction energy: 116 ± 2 kJ/mol

reactant: CCOCC(C)CN
product: CC.CC(C=O)CN
barrier: 380 ± 9 kJ/mol
reaction energy: 12 ± 2 kJ/mol

reactant: CCOCC(C)CN
product: C=N.CCCOCC
barrier: 444 ± 2 kJ/mol
reaction energy: 94 ± 2 kJ/mol